Calculated reactions, lowest barriers found (electronic energies, gas phase; relative to separate molecules; products apart, ions in contact; closed-shell steps only; from a machine-learned potential)

C#CC/C(C)=[O+]/C(C)(C)C
- C#CC/C(C)=[O+]/CC(C)C: ΔE 5 ± 1 kcal/mol, Ea = 32 ± 1 kcal/mol
COC(=O)OCC(=O)O.NO
- COC(=O)NO.O=C(O)CO: ΔE -1 ± 1 kcal/mol, Ea = 37 ± 1 kcal/mol
- COC(O)(NO)OCC(=O)O: ΔE 5 ± 1 kcal/mol, Ea = 37 ± 1 kcal/mol
- CO.O=C(O)COC(=O)NO: ΔE 3 ± 1 kcal/mol, Ea = 40 ± 1 kcal/mol
- COC(O)(ON)OCC(=O)O: ΔE 3 ± 1 kcal/mol, Ea = 41 ± 1 kcal/mol
- CO.NOC(=O)OCC(=O)O: ΔE 5 ± 1 kcal/mol, Ea = 45 ± 1 kcal/mol
C=C(C)N1[C@H]2C[C@H]21
- C=C/C=N\C(=C)C: ΔE -42 ± 1 kcal/mol, Ea = 31 ± 1 kcal/mol
- CC(C)=NC1C=C1: ΔE -10 ± 1 kcal/mol, Ea = 40 ± 1 kcal/mol
F[C@]1(Cl)SCN[C@]12NCO2
- C=O.N=C1NCSC1(F)Cl: ΔE 3 ± 1 kcal/mol, Ea = 35 ± 1 kcal/mol
CN.COC(=O)OCN(C)C
- CN(C)CO.CNC(=O)OC: ΔE -4 ± 1 kcal/mol, Ea = 40 ± 1 kcal/mol
- CN(C)COC(N)=O.COC: ΔE 3 ± 1 kcal/mol, Ea = 96 ± 1 kcal/mol
COC(=O)OCP(C)C.Cl
- COC(O)(Cl)OCP(C)C: ΔE 12 ± 1 kcal/mol, Ea = 22 ± 1 kcal/mol
COC(=O)OCCC#N.O=CO
- COC(O)(OC=O)OCCC#N: ΔE 8 ± 1 kcal/mol, Ea = 17 ± 1 kcal/mol
- COC(=O)OCCC(=N)OC=O: ΔE -1 ± 1 kcal/mol, Ea = 23 ± 1 kcal/mol
N/C=C1/CCN=NC=N1
- NC1C2=NC=NN1CC2: ΔE 18 ± 1 kcal/mol, Ea = 32 ± 1 kcal/mol
CBC.COC(=O)OCO
- COC(OCO)OB(C)C: ΔE -30 ± 1 kcal/mol, Ea = 14 ± 1 kcal/mol
- CB(C)OCO.COC=O: ΔE -32 ± 1 kcal/mol, Ea = 24 ± 1 kcal/mol
- COB(C)C.O=COCO: ΔE -32 ± 1 kcal/mol, Ea = 24 ± 1 kcal/mol
- C.CB(C)OC(=O)OCO: ΔE -50 ± 1 kcal/mol, Ea = 56 ± 1 kcal/mol
CP(C)([BH2-]/C(F)=C/CS)=[O+]C=N
- C.CP1OC=[NH+][BH-]1/C(F)=C/CS: ΔE -4 ± 1 kcal/mol, Ea = 89 ± 1 kcal/mol
- CP1(C)=[O+]CN[BH-]1/C(F)=C/CS: ΔE -21 ± 1 kcal/mol, Ea = 93 ± 2 kcal/mol
C=[N+](C)[O-].COC(=O)OCC(=O)O
- C=[N+](C)OC.O=C(O)COC(=O)[O-]: ΔE 34 ± 1 kcal/mol, Ea = 42 ± 1 kcal/mol
- COCN(C)OC(=O)OCC(=O)O: ΔE -11 ± 1 kcal/mol, Ea = 44 ± 1 kcal/mol
- C=NO.COC(=O)COC(=O)OC: ΔE -1 ± 1 kcal/mol, Ea = 61 ± 1 kcal/mol
- CON(C)COC(=O)OCC(=O)O: ΔE -14 ± 1 kcal/mol, Ea = 62 ± 1 kcal/mol
- COC(=O)OCN(C)OCC(=O)O: ΔE -16 ± 1 kcal/mol, Ea = 64 ± 1 kcal/mol
COC(=O)OCC=O.N
- COC(N)=O.O=CCO: ΔE -4 ± 1 kcal/mol, Ea = 34 ± 1 kcal/mol
- COC(=O)O/C=C\O.N: ΔE 6 ± 1 kcal/mol, Ea = 42 ± 1 kcal/mol
- COC(N)(O)OCC=O: ΔE 4 ± 1 kcal/mol, Ea = 45 ± 1 kcal/mol
- COC(=O)OC.NC=O: ΔE -12 ± 1 kcal/mol, Ea = 64 ± 1 kcal/mol